Hydrogen shift, calculated (gas phase, no zero-point energy; closed-shell steps only; machine-learned potential)

barrier, reaction energy in kJ/mol
- [O-]c1cccc(C2CCC2)c1 → Oc1cccc(C2[CH-]CC2)c1: 388 ± 2, 229 ± 2
- CS(=O)(=O)c1cccc([O-])c1 → C=S(=O)([O-])c1cccc(O)c1: 287 ± 3, 112 ± 3
- CC(C)(C)c1cccc([O-])c1 → [CH2-]C(C)(C)c1cccc(O)c1: 380 ± 2, 235 ± 2
- [O-]c1cccc(B(O)O)c1 → [O-]B(O)c1cccc(O)c1: 265 ± 3, 28 ± 3
- CSc1cccc([O-])c1 → [CH2-]Sc1cccc(O)c1: 314 ± 3, 151 ± 3
- COc1cccc([O-])c1 → [CH2-]Oc1cccc(O)c1: 399 ± 2, 204 ± 2